Addition, calculated (gas phase, electronic energies; relative to separate molecules; closed-shell steps only)

(barrier, reaction energy; kcal/mol)
B.BrCCOc1ccccc1 → BC1C=C(OCCBr)C=CC1: 12.1 ± 0.8, +1.8 ± 0.8
C=C(C)C(C)Br.O=[O+][O-] → C=C(C)C(C)(Br)OOO: 19.6 ± 2.1, -46.3 ± 0.7
C=[O+][O-].CCBr → CC(Br)COO: 25.5 ± 0.4, -52.6 ± 0.4
C=P.CC(Br)C(=O)O → CPO/C(O)=C(/C)Br: 29.0 ± 0.6, -8.7 ± 0.6
C#CCCCBr.C1=CCC=C1 → BrCCC=C=CC1C=CCC1: 35.3 ± 0.8, -20.0 ± 0.8
Brc1ccco1.C=NC(C)SC → CS/C(C)=N\C[C@@H]1C=CO[C@H]1Br: 38.7 ± 0.8, -21.2 ± 0.8
CC#CCCBr.Cl → C/C=C(/Cl)CCBr: 38.8 ± 0.5, -28.3 ± 0.5
CC(Br)c1ccco1.Oc1ccccc1 → C[C@@H](Br)[C@]1([C@H]2C=CC=CC2=O)CC=CO1: 41.6 ± 1.1, +13.5 ± 1.1
CO/C(C)=N/N.O=COC=O → C=C(OC)N(N)C(O)OC=O: 42.0 ± 0.8, +0.7 ± 0.8
BrCCc1cccs1.C=P → C=PC1(CCBr)CC=CS1: 44.9 ± 0.7, -4.5 ± 0.7
C=C(S)C=C=O.ClCC1=NOC1 → C/C(S)=C\C(=O)C(Cl)C1=NOC1: 45.3 ± 0.8, -29.3 ± 0.8
O.O=[N+]([O-])CCBr → [O-][N+](O)(O)CCBr: 50.0 ± 0.5, +34.1 ± 0.5
BrC1=CCS1.CCCC=C=S → CCC/C=C(\S)C1C=C(Br)S1: 50.1 ± 0.8, -28.4 ± 0.8
C#CCCCBr.CCO → C=C(CCCBr)OCC: 51.7 ± 0.6, -34.3 ± 0.6
C1=CCC=C1.FC(F)(F)CCBr → FC(F)(F)[C@@H](CBr)[C@@H]1C=CCC1: 53.0 ± 0.8, -17.2 ± 0.8
BO.CCBr → [OH2+][BH2-]CCBr: 53.5 ± 0.3, +21.1 ± 0.3
C#CCCBr.C=CO → C=CO/C=C/CCBr: 56.5 ± 0.6, -28.1 ± 0.6
C1=CCC=C1.CSC(C)Br → CS[C@@H](Br)C[C@@H]1C=CCC1: 58.6 ± 0.7, -18.6 ± 0.7
C=[N+]=[N-].CCBr → N=NCCCBr: 58.6 ± 0.4, -16.4 ± 0.4
BC.Clc1ccc(CCBr)cc1 → BC[C@]1(Cl)C=C[C@@H](CCBr)C=C1: 59.1 ± 0.8, +12.7 ± 0.9
CCBr.O=P(O)(O)O → OP(O)(O)(O)CCBr: 64.3 ± 0.6, +24.8 ± 0.6
BrCCC1CC1.C=P → PCC1(CCBr)CC1: 64.7 ± 0.7, -24.4 ± 0.6
C#CC(C)Br.CO → C=C(CO)C(C)Br: 70.2 ± 2.1, -41.2 ± 0.5
C=CC(C)Br.C=CN(C)C → C=CN(C)CCCC(C)Br: 84.2 ± 0.7, -25.5 ± 0.7
C=CC=C.CC(Br)C1CC1 → C=CCCC1(C(C)Br)CC1: 86.3 ± 0.7, -20.6 ± 0.7